Lowest calculated barriers found (gas phase, electronic energies; reactants and products apart; closed-shell steps only; from a machine-learned potential)

product, reaction energy, barrier (kJ/mol)

# C#C[C@@H]1S[C@@H]1O.CSC(C)S
C=C(S[C@H](C)SC)[C@@H]1S[C@@H]1O	-155 ± 3	201 ± 9

* * *

# O=C1NOC(=O)C1=S
O=C1ON=C(O)C1=S	-5 ± 2	215 ± 2
[O-]C1=C2[S+]3OC23NO1	198 ± 3	260 ± 9

* * *

# CC[C@@](N)(CBr)[Si@@](C)(O)C[SiH3]
C.CCC(N)(CBr)[Si](=O)C[SiH3]	165 ± 3	305 ± 3
CCC(N)CBr.C[Si](=O)C[SiH3]	159 ± 3	313 ± 3
CBr.CCC(=N)[Si](C)(O)C[SiH3]	74 ± 3	325 ± 3
C=[Si](O)C[SiH3].CCC(N)CBr	219 ± 3	386 ± 3
CC.C[Si](O)(C[SiH3])C(=N)CBr	67 ± 3	426 ± 3

* * *

# OCCCC#[N+]CO
CC(C#[N+]CO)CO	-4 ± 2	260 ± 2

* * *

# C/C=C(O)/C(Cl)=N/C
C=CC(O)=C=NC.Cl	180 ± 2	223 ± 2
C=CC(=O)/C(Cl)=N/C.[H][H]	145 ± 2	291 ± 2
CCC(=O)/C(Cl)=N/C	-13 ± 2	305 ± 2
C=C/C(O)=C(/Cl)NC	51 ± 2	319 ± 2
C=C/C(O)=C(\Cl)NC	50 ± 2	366 ± 2
C=N/C(Cl)=C(\O)CC	20 ± 2	375 ± 2

* * *

# BC(=C\F)/C(F)=C/N=C=S
BC1=C(F)[C@@H](N=C=S)[C@@H]1F	33 ± 3	132 ± 3
F/C=C1\B[C@@H](N=C=S)[C@@H]1F	15 ± 3	209 ± 3
F/C=C1\BC1(F)CN=C=S	105 ± 3	222 ± 3

* * *

# C#CC(=C=CS)NC
C=C1C(C=S)=C1NC	-39 ± 2	126 ± 2
C#C/C(=C\C=S)NC	-107 ± 2	155 ± 2
C#CC(C#C)=NC.S	86 ± 2	176 ± 2
C=C=C=C=CS.C=N	92 ± 2	228 ± 2

* * *

# CO[C@@H](P)[C@@H](C)Cl
CC(Cl)C=P.CO	58 ± 2	201 ± 2
CCCl.COC=P	67 ± 2	368 ± 2